Reactions found by calculation (electronic energies, gas phase; products apart; closed-shell steps only)

C[C:1]1=NC(Br)=C[CH:2]1C → C[CH:1]1N=C(Br)C=[C:2]1C ([1,5] hydrogen shift): broken C2–H3; formed C1–H3; reaction energy -0.18 ± 0.02 eV, barrier 1.11 ± 0.02 eV

CC1=NC(Br)=[CH:1][CH:2]1C → CC1=[C:2](C)[CH2:1]C(Br)=N1 ([1,5] hydrogen shift): broken C2–H3; formed C1–H3; reaction energy -0.15 ± 0.02 eV, barrier 1.30 ± 0.02 eV

C[C:1]1=NC(Br)=C[CH:2]1[CH3:3] → C[C:1]1([CH3:3])N=C(Br)C=[CH:2]1 ([1,5] shift of a group): broken C2–C3; formed C1–C3; reaction energy -0.12 ± 0.02 eV, barrier 1.67 ± 0.02 eV

CC1=NC(Br)=[CH:1][CH:2]1[CH3:3] → CC1=[CH:2][CH:1]([CH3:3])C(Br)=N1 ([1,5] shift of a group): broken C2–C3; formed C1–C3; reaction energy -0.08 ± 0.02 eV, barrier 2.13 ± 0.02 eV

Clc1ccc(-c2cc([CH2:1][CH2:2][OH:3])no2)cc1 → Clc1ccc(-c2cc([CH3:1])no2)cc1.[CH2:2]=[O:3] (loss of formaldehyde): broken C1–C2, O3–H4; formed C1–H4; reaction energy +0.88 ± 0.05 eV, barrier 4.10 ± 0.05 eV

CC1=CN[S:1][CH:2]1C → CC(/C=[NH+]\[S-:1])=[CH:2]\C (ring opening): broken S1–C2; reaction energy +0.59 ± 0.02 eV, barrier 1.30 ± 0.02 eV

CC1=CN[S:1][CH:2]1C → CC(/C=[NH+]\[S-:1])=[CH:2]/C (ring opening): broken S1–C2; reaction energy +0.69 ± 0.02 eV, barrier 1.41 ± 0.02 eV

CC1[C:1](C)=C[NH:2][S:3]1 → C[C@H]1[C@@:1](C)(C=[NH:2])[S:3]1 ([1,3] shift of a group): broken N2–S3; formed C1–S3; reaction energy -0.10 ± 0.02 eV, barrier 1.93 ± 0.09 eV

CC1=C[NH:1]S[CH:2]1[CH3:3] → Cc1c[n:1]s[cH:2]1.[CH4:3] (loss of methane): broken N1–H4, C2–C3; formed C3–H4; reaction energy -0.49 ± 0.02 eV, barrier 3.27 ± 0.02 eV

C[N:2](C#[CH:1])[N:3]=[CH2:4] → C[N:2]=C=[CH2:1].[N:3]#[CH:4] (loss of hydrogen cyanide): broken N2–N3, C4–H5; formed C1–H5; reaction energy -1.20 ± 0.02 eV, barrier 1.35 ± 0.02 eV

CN(C#[CH:1])N=[CH2:2] → C[N+]1=N[CH2:2][CH:1]=[C-]1 (ring closure (ring of 5)): formed C1–C2; reaction energy +0.17 ± 0.02 eV, barrier 1.52 ± 0.02 eV

C#CN(C)[N:1]=[CH2:2] → C#CN(C)[NH:1][CH:2] ([1,2] hydrogen shift): broken C2–H3; formed N1–H3; reaction energy +1.88 ± 0.02 eV, barrier 3.55 ± 0.02 eV

C=C(C)[C@@H:4](SO)[O:3][C@@H:2](C)C#[CH:1] → C=C(C)[C:4](SO)=[O:3].C[CH:2]=C=[CH2:1] (fragmentation): broken C2–O3, C4–H5; formed C1–H5; reaction energy -0.45 ± 0.03 eV, barrier 1.79 ± 0.03 eV

C#C[C@H:1](C)[O:2][C@H:3](SO)C(C)=[CH2:4] → C#C[C:1](C)=[O:2].CC(=[CH:3]SO)[CH3:4] (fragmentation): broken C1–H5, O2–C3; formed C4–H5; reaction energy +0.04 ± 0.03 eV, barrier 1.89 ± 0.03 eV

C#C[C@H](C)O[C@@H:1](C(=C)C)[S:2][OH:3] → C#CC(C)O[C:1](C(=C)C)=[S:2].[OH2:3] (loss of water): broken C1–H4, S2–O3; formed O3–H4; reaction energy -0.63 ± 0.03 eV, barrier 2.58 ± 0.03 eV

C[Si](C)(N)CC([O:3][O:2][CH3:1])=[O:4] → C[Si](C)(N)CC(=[O:3])[OH:4].[CH2:1]=[O:2] (loss of formaldehyde): broken C1–H5, O2–O3; formed O4–H5; reaction energy -2.14 ± 0.03 eV, barrier 1.64 ± 0.03 eV

COOC(=[O:1])[CH2:2][Si](C)(C)N → COO/C([OH:1])=[CH:2]/[Si](C)(C)N ([1,3] hydrogen shift): broken C2–H3; formed O1–H3; reaction energy +0.82 ± 0.03 eV, barrier 2.99 ± 0.03 eV